[1,2] shift of a group: 6 computed examples (electronic energies, gas phase; closed-shell steps only; from a machine-learned potential)

(reaction energy, barrier; kcal/mol)
CC1(O)CCOON1 → CC1(O)CCO[NH+]1[O-]: -14 ± 1, 16 ± 2
CP(C)N(Br)C(=O)O → CP(C)(Br)=NC(=O)O: -41 ± 1, 35 ± 2
FC#CC1(Cl)C=C1 → F[C]C(Cl)=C1C=C1: 13 ± 1, 41 ± 1
CC(C)(O)C(S)Cl → CC(C)(O)[CH-][SH+]Cl: 31 ± 1, 49 ± 1
C=C(C)P1CC=C1N → C=C(C)P1CC=[C-][NH2+]1: 39 ± 1, 71 ± 2
C=C1SNOCC1(C)Br → C=C1S[NH+]([O-])CC1(C)Br: 15 ± 1, 75 ± 1